[R]CN=C=N with N,N-dimethylvinylamine (addition): calculated barriers for 5 substituents R (gas phase, no zero-point energy; relative to separate molecules; closed-shell steps only; lowest routes found; ±0.7 kcal/mol)

R = difluoromethyl: C=CN(C)C.N=C=NCC(F)F → CN(C)CCN=C=NCC(F)F

R,barrier / kcal/mol,reaction energy / kcal/mol
4-chlorophenyl,61.0,-12.3
difluoromethyl,63.1,-11.4
H,65.2,-13.7
methyl,65.3,-11.2
amino,66.4,-11.6